[R]CC(=O)Cl with pyrrole (addition): calculated barriers against R (gas phase, no zero-point energy; relative to separate molecules; lowest routes found; machine-learned potential, ±0.8 kcal/mol)

R = methylthio: CSCC(=O)Cl.c1cc[nH]c1 → CSCC(O)(Cl)n1cccc1

| R | barrier (kcal/mol) | reaction energy (kcal/mol) |
|---|---|---|
| cyano | 45.8 | -6.7 |
| phenyl | 49.0 | -6.1 |
| methylthio | 50.1 | -5.5 |
| H | 50.4 | -3.8 |
| fluoromethyl | 51.6 | -4.2 |